Lowest calculated barriers found (gas phase, electronic energies; reactants and products apart; ±0.03 eV)

reaction, barrier, reaction energy (eV)
CC=C=CCCl.CCC#CO>>CCC(=C=O)/C(=C/CCl)CC  0.88  -3.01
CC=C=CCCl.CCC#CO>>CC/C=C(\O)C(C)C#CCCl  1.43  -2.02
CC=C=CCCl.CCC#CO>>CC#CC(CCl)/C(=C/O)CC  1.66  -2.01
CCOC(=O)C(C)(C)N>>C=C.CC(C)(N)C(=O)O  2.38  0.80
CCOC(=O)C(C)(C)N>>CCNC(C)(C)C(=O)O  3.00  -0.08
CCOC(=O)C(C)(C)N>>C=C(C)C(=O)OCC.N  3.02  0.71